Computed reactions and their energies (electronic energies, gas phase; products apart; closed-shell steps only; from a machine-learned potential, ±1.6 kJ/mol)

Reactant: CSCO[SiH3]
Product: C=O.CS[SiH3]
Reaction energy: 104 kJ/mol

Reactant: CSCO[SiH3]
Product: C=S.CO[SiH3]
Reaction energy: 114 kJ/mol

Reactant: CSCO[SiH3]
Product: C1O[SiH2]CS1.[H][H]
Reaction energy: 34 kJ/mol

Reactant: CSCO[SiH3]
Product: CSC=O.[SiH4]
Reaction energy: 133 kJ/mol

Reactant: CSCO[SiH3]
Product: OCSC[SiH3]
Reaction energy: 84 kJ/mol

Reactant: CSCO[SiH3]
Product: C.C1O[SiH2]S1
Reaction energy: -40 kJ/mol

Reactant: CSCO[SiH3]
Product: CCSO[SiH3]
Reaction energy: 18 kJ/mol

* * *

Reactant: ClCCO[SiH2]C1CCC1
Product: C=CO[SiH2]C1CCC1.Cl
Reaction energy: 66 kJ/mol

Reactant: ClCCO[SiH2]C1CCC1
Product: C=CCl.O[SiH2]C1CCC1
Reaction energy: 60 kJ/mol

Reactant: ClCCO[SiH2]C1CCC1
Product: CCO[SiH](Cl)C1CCC1
Reaction energy: -183 kJ/mol

Reactant: ClCCO[SiH2]C1CCC1
Product: O=CCCl.[SiH3]C1CCC1
Reaction energy: 194 kJ/mol

* * *

Reactant: CO[SiH2]P(C)C
Product: C=PC.CO[SiH3]
Reaction energy: 160 kJ/mol

Reactant: CO[SiH2]P(C)C
Product: C=O.CP(C)[SiH3]
Reaction energy: 196 kJ/mol

Reactant: CO[SiH2]P(C)C
Product: C.CP(C)[SiH]=O
Reaction energy: 63 kJ/mol